Isomers by computed energy, kJ/mol (gas phase, electronic energies; best shapes found)

CC1=COCCC1(F)NN < CCO/C=C(C)\C(F)=N\N < C=C[C@@](F)(NN)[C@H](C)C=O < CCO/C=C(C)\C(F)=N/N
0, 45 ± 3, 48 ± 3, 57 ± 3

---

C=C(CC)C(=N)F < C=CCCC(=N)F < C=C1CCC1(N)F < C[C@@]12CC[C@]1(F)N2
0, 14 ± 2, 59 ± 2, 124 ± 2

---

C=C[C@@]1(C)CO[C@@]2(CO2)N1 < CC1(/N=C2/CO2)CCOC1 < C=CC(C)(CO)/N=C1/CO1
0, 30 ± 3, 65 ± 3

---

CC(=O)C=C=C(C)C < C=CC(O)=C=C(C)C < C=C(C)C#CC(C)O < C=C(C)C#COCC < CC(C)=C=C1OC1C < CC1C#CC(C)(C)O1
0, 66 ± 1, 78 ± 1, 145 ± 1, 159 ± 1, 304 ± 1

---

CC1CC(C=S)=CC1=O < C=C(C)C(=O)/C=C/C=S < C=C(C)C(=O)C=C=CS
0, 89 ± 3, 159 ± 3

---

NO[C@@H]1CC(=O)N([C@H](F)Cl)C1 < O=C1C[C@H](CN[C@H](F)Cl)ON1 < NO[C@H](C=C=O)CN[C@H](F)Cl
0, 33 ± 3, 146 ± 3

---

CN(C)COB(O)O < CCN(C)OB(O)O < CN(CO)CB(O)O
0, 106 ± 2, 114 ± 2

---

CCC(C=O)O/C=N\C < CCC1CON(C)C1=O < C=N[C@@H]1O[C@]1(CC)CO < C/C=C1/CON(C)C1O < CC[C@@]12CON(C)[C@@H]1O2
0, 23 ± 3, 62 ± 3, 125 ± 3, 167 ± 3

---

CNC(C)(C)C=C=O < CNC(C)(C)C#CO < C[NH2+]C(C)(C)C#C[O-]
0, 129 ± 2, 162 ± 2

---

CCCC1OCN(C=O)C1=O < CC/C=C/C(=O)N(C=O)CO < CCCC(OC)C(=O)N=C=O < CCCC(C=O)O/C=N/C=O < CCCC(=C=O)OC/N=C\O
0, 31 ± 3, 44 ± 3, 105 ± 3, 210 ± 3